Lowest calculated barriers found (gas phase, electronic energies; relative to separate molecules; ±0.8 kcal/mol)

{"reactant": "C1=C[C@@H]2S[C@H]12.CC(=O)B1CO1", "reactions_kcal_mol": [{"product": "C=C(O[C@H]1C[C@@H]2S[C@H]12)B1CO1", "barrier": 27.9, "reaction_energy": -29.4, "type": "addition"}]}